Lowest calculated barriers found (gas phase, no zero-point energy; reactants and products apart; closed-shell steps only; from a machine-learned potential)

# C=NC12CN1O2.CC1(N)C=CC1
  C[C@]1(N)C[C@@H]2CN=C3ON3C[C@@H]21   activation energy 33.8 ± 2.2 kcal/mol, ΔE -61.9 ± 0.8 kcal/mol

# C=C(CNN)SC
  C=C(C=N)SC.N   activation energy 63.6 ± 0.5 kcal/mol, ΔE -13.6 ± 0.5 kcal/mol
  C=CSC.C=NN   activation energy 104.5 ± 0.5 kcal/mol, ΔE +14.2 ± 0.5 kcal/mol

# C#CCC1=C([O-])NC(=O)C1SC
  CS/C=[C-]\CC1=CC(=O)NC1=O   activation energy 29.2 ± 0.9 kcal/mol, ΔE +19.8 ± 0.8 kcal/mol
  C#CCc1c([O-])[nH]c(O)c1SC   activation energy 79.2 ± 0.9 kcal/mol, ΔE +23.2 ± 0.9 kcal/mol
  C#CCC1(SC)C=C([O-])NC1=O   activation energy 116.2 ± 2.2 kcal/mol, ΔE +1.9 ± 0.9 kcal/mol

# COC(CO)(NCO)SN
  C=O.COC(N)(CO)SN   activation energy 51.3 ± 0.7 kcal/mol, ΔE +18.4 ± 0.7 kcal/mol
  C=NC(CO)(OC)SN.O   activation energy 59.1 ± 0.7 kcal/mol, ΔE +18.1 ± 0.7 kcal/mol

# C=C1[C@H](S)[C@H](Br)C[C@H]1Cl
  C[C@@]12S[C@@H]1[C@H](Br)C[C@H]2Cl   activation energy 53.4 ± 0.6 kcal/mol, ΔE -9.3 ± 0.6 kcal/mol
  C=C[C@H](Cl)C[C@@H](Br)C=S   activation energy 57.5 ± 2.1 kcal/mol, ΔE +17.3 ± 0.6 kcal/mol
  C=C(C=S)C(Cl)CCBr   activation energy 80.1 ± 0.6 kcal/mol, ΔE +12.5 ± 0.6 kcal/mol

# C=C/C(OCF)=C(\C)Cl
  CC=C=C(C)Cl.O=CF   activation energy 59.1 ± 0.7 kcal/mol, ΔE +10.1 ± 0.6 kcal/mol
  C=C[C-](/[O+]=C/F)C(C)Cl   activation energy 60.8 ± 0.7 kcal/mol, ΔE +46.3 ± 2.1 kcal/mol
  C=C[C-](/[O+]=C\F)C(C)Cl   activation energy 68.5 ± 2.1 kcal/mol, ΔE +47.3 ± 2.1 kcal/mol

# CCN=C=C(N)N(O)C#N
  C=C.N#CC(N)N(O)C#N   activation energy 38.1 ± 0.7 kcal/mol, ΔE -5.5 ± 0.7 kcal/mol
  CCN=C=C=N.N=C=NO   activation energy 49.2 ± 0.8 kcal/mol, ΔE +37.1 ± 0.7 kcal/mol
  CC[N+]#CC(N)N([O-])C#N   activation energy 54.2 ± 0.7 kcal/mol, ΔE +19.7 ± 0.7 kcal/mol
  CCN=C=C(N)N([O-])C#[NH+]   activation energy 69.5 ± 2.1 kcal/mol, ΔE +27.0 ± 0.7 kcal/mol

# FC1=CC=NC1(F)NCS
  FC1(F)C=CN=C1NCS   activation energy 30.3 ± 0.7 kcal/mol, ΔE -11.6 ± 0.7 kcal/mol
  FC1=CC=NC1(F)[NH2+]C[S-]   activation energy 40.4 ± 0.7 kcal/mol, ΔE +31.9 ± 0.7 kcal/mol
  FC1=NC=CC1(F)NCS   activation energy 40.6 ± 0.7 kcal/mol, ΔE +0.9 ± 0.7 kcal/mol
  FC1=CCN=C1F.N=CS   activation energy 49.9 ± 0.7 kcal/mol, ΔE +10.9 ± 0.7 kcal/mol
  F.FC1=CC=N/C1=N/CS   activation energy 50.1 ± 0.7 kcal/mol, ΔE +11.9 ± 0.7 kcal/mol